[1,3] hydrogen shift, calculated (gas phase, electronic energies; closed-shell steps only; ±0.6 kcal/mol)

(reaction energy; kcal/mol)
CC(=O)O/C=C/[N+](=O)[O-] → CC(=O)OC=C=[N+]([O-])O: 39.5
CC(=O)NC(C)CN → CC(=O)N[C-](C)C[NH3+]: 55.6
CC(=O)C(CN)CCC#N → C=C(O)C(CN)CCC#N: 11.8
CC(=O)CC(C)CN → C=C(O)CC(C)CN: 13.1
CCC(O)(Cl)C(C)=O → C=C(O)C(O)(Cl)CC: 13.4
COC/C=C/c1cccs1 → COCC=C=C1CC=CS1: 34.3